[3+2] cycloaddition: 10 computed examples (electronic energies, gas phase; relative to separate molecules)

(barrier; kcal/mol)
- O=CC1C=CCC1.O=[O+][O-] → O=C[C@@H]1CC[C@@H]2OOO[C@H]12: 1.1 ± 0.4
- Fc1ccc(C2C=CCC2)cc1.O=[O+][O-] → Fc1ccc([C@@H]2CC[C@@H]3OOO[C@@H]32)cc1: 2.1 ± 1.1
- C[Si](C)(C)C1C=CCC1.O=[O+][O-] → C[Si](C)(C)[C@@H]1CC[C@@H]2OOO[C@@H]21: 2.8 ± 0.8
- C=[O+][O-].CS(=O)(=O)C1C=CCC1 → CS1(=O)(C2C=CCC2)OCOO1: 8.3 ± 0.8
- C#[N+][O-].SC1C=CCC1 → S[C@@H]1CC[C@H]2ON=C[C@@H]12: 11.4 ± 0.7
- C#[N+][O-].CC1C=CCC1 → C[C@@H]1CC[C@@H]2ON=C[C@H]12: 11.6 ± 0.7
- C=[N+]=[N-].CP(C)C1C=CCC1 → CP(C)[C@@H]1CC[C@@H]2N=NC[C@@H]21: 14.6 ± 0.8
- C=[N+](C)[O-].ClC1C=CCC1 → CN1C[C@@H]2CC[C@@H](Cl)[C@@H]2O1: 15.2 ± 0.7
- C#[N+][O-].FC(F)C1C=CCC1 → FC(F)[C@@H]1CC[C@H]2C=NO[C@H]21: 15.5 ± 0.8
- CN=[N+]=[N-].CS(=O)C1C=CCC1 → CN1N=NC2CCC(S(C)=O)C21: 18.7 ± 0.9